Calculated reactions, lowest barriers found (gas phase, no zero-point energy; products apart; closed-shell steps only; machine-learned potential, ±3 kJ/mol)

{
  "reactant": "CN(CF)P(C)N",
  "reactions_kj_mol": [
    {
      "product": "CNCF.CP=N",
      "barrier": 215,
      "reaction_energy": 164
    },
    {
      "product": "C=PN(C)CF.N",
      "barrier": 260,
      "reaction_energy": 139,
      "type": "loss of ammonia"
    },
    {
      "product": "C=NP(C)N.CF",
      "barrier": 403,
      "reaction_energy": 105,
      "type": "loss of fluoromethane"
    }
  ]
}
{
  "reactant": "CPN[C@@H]1CC[C@@H]1SC",
  "reactions_kj_mol": [
    {
      "product": "CP.CSC1CCC1=N",
      "barrier": 333,
      "reaction_energy": 101
    },
    {
      "product": "CPNC1C=CC1.CS",
      "barrier": 341,
      "reaction_energy": 128,
      "type": "loss of methanethiol"
    },
    {
      "product": "CP/N=C/CCCSC",
      "barrier": 372,
      "reaction_energy": -20
    },
    {
      "product": "CCC(/C=N/PC)SC",
      "barrier": 380,
      "reaction_energy": -27
    }
  ]
}
{
  "reactant": "CC(=O)C(=O)[C@@H](Br)S[C@@H](C)O",
  "reactions_kj_mol": [
    {
      "product": "CC(=O)C(=O)C(S)Br.CC=O",
      "barrier": 176,
      "reaction_energy": 61,
      "type": "loss of acetaldehyde"
    },
    {
      "product": "CC(=O)/C(O)=C/Br.CC(O)=S",
      "barrier": 200,
      "reaction_energy": 27
    },
    {
      "product": "C.CC(=O)C(=O)C(Br)SC=O",
      "barrier": 372,
      "reaction_energy": 38,
      "type": "loss of methane"
    }
  ]
}